Calculated start, saddle point and product (electronic energies, gas phase; machine-learned potential, ±0.8 kcal/mol)

CC(=O)[C@@]1(N)C(=S)OC[C@H]1[SiH3] → C[C@@H]1O[SiH2][C@@H]2COC(=S)[C@@]21N

22
reactant, positions in Å
C 0.104 2.186 -1.457
C 0.469 0.863 -0.854
O 1.549 0.341 -1.028
C -0.578 0.160 0.032
N -1.259 1.152 0.838
C -1.483 -0.647 -0.919
S -2.767 -0.072 -1.729
O -1.067 -1.903 -0.991
C 0.074 -2.122 -0.110
C 0.060 -0.955 0.866
Si 1.736 -0.598 1.674
H -0.900 2.154 -1.878
H 0.113 2.938 -0.666
H 0.833 2.447 -2.216
H -1.871 1.699 0.240
H -1.871 0.681 1.494
H -0.077 -3.091 0.356
H 0.964 -2.135 -0.733
H -0.653 -1.187 1.664
H 1.995 0.849 1.741
H 1.671 -1.129 3.052
H 2.819 -1.302 0.965

22
transition state, 43.5 kcal/mol above the reactant
C 0.423 2.156 -1.036
C 0.587 0.782 -0.465
O 1.438 -0.045 -0.979
C -0.639 0.053 0.167
N -1.347 0.923 1.073
C -1.474 -0.559 -0.957
S -2.585 0.232 -1.840
O -1.190 -1.842 -1.102
C -0.154 -2.280 -0.177
C 0.015 -1.167 0.847
Si 1.715 -0.378 1.033
H -0.150 2.045 -1.957
H -0.117 2.812 -0.358
H 1.399 2.568 -1.271
H -1.919 1.560 0.527
H -1.991 0.379 1.633
H -0.506 -3.212 0.255
H 0.734 -2.453 -0.778
H -0.483 -1.397 1.787
H 1.178 1.140 0.829
H 1.886 -0.135 2.502
H 3.042 -0.853 0.607

22
product, -31.9 kcal/mol relative to the reactant
C 0.557 1.120 -1.744
C 0.490 1.209 -0.233
O 1.766 0.866 0.311
C -0.593 0.322 0.472
N -1.011 1.018 1.669
C -1.707 -0.070 -0.491
S -3.009 0.820 -0.864
O -1.471 -1.280 -1.000
C -0.280 -1.872 -0.410
C 0.030 -1.043 0.825
Si 1.815 -0.557 1.129
H 0.740 0.101 -2.083
H -0.365 1.478 -2.198
H 1.382 1.741 -2.089
H -1.511 1.859 1.403
H -1.675 0.449 2.182
H -0.520 -2.908 -0.191
H 0.502 -1.843 -1.168
H -0.485 -1.453 1.693
H 0.282 2.240 0.058
H 2.142 -0.385 2.552
H 2.784 -1.485 0.515

Changing bonds at start, saddle and product (Å; atoms numbered as listed): Si11-H20 1.47, 1.62, 3.36; C2-H20 3.01, 1.47, 1.09; O3-Si11 2.87, 2.06, 1.64